Substituent effects on [R]C=CCCl with hydroxyborane (addition), computed (gas phase, electronic energies; relative to separate molecules; lowest routes found; ±2 kJ/mol)

R = fluoromethyl: BO.FC/C=C/CCl → OBC(CF)CCCl

R,barrier relative to R = H / kJ/mol,reaction energy / kJ/mol
ethyl,13,-130
H,0,-148
vinyl,24,-127
2-thienyl,26,-135
2-hydroxyethyl,16,-134
methoxycarbonyl,11,-152
tert-butyl,25,-123
fluoromethyl,7,-146
(R = H: 52 kJ/mol)